Easiest reactions found, calculated (gas phase, no zero-point energy; products apart; closed-shell steps only)

Start: CCCC(=O)CCCl
1. C=CC(=O)CCC.Cl; ΔE = 18.3 ± 0.6 kcal/mol; Ea = 61.7 ± 0.6 kcal/mol  (loss of hydrogen chloride)
2. C=C.C=C(O)CCCl; ΔE = 37.1 ± 0.6 kcal/mol; Ea = 63.0 ± 0.6 kcal/mol  (loss of ethylene)
3. CCC/C(O)=C/CCl; ΔE = 9.7 ± 0.6 kcal/mol; Ea = 67.9 ± 0.6 kcal/mol  ([1,3] hydrogen shift)
4. CC/C=C(/O)CCCl; ΔE = 11.1 ± 0.6 kcal/mol; Ea = 69.7 ± 0.6 kcal/mol  ([1,3] hydrogen shift)
5. C=CC.O=CCCCl; ΔE = 30.6 ± 0.6 kcal/mol; Ea = 78.8 ± 0.6 kcal/mol  (loss of propene)
6. CCC=C=O.CCCl; ΔE = 28.5 ± 0.6 kcal/mol; Ea = 86.6 ± 0.6 kcal/mol

Start: CC(CCl)C(=C=O)CO
1. C=O.CC(C#CO)CCl; ΔE = 49.0 ± 0.6 kcal/mol; Ea = 52.6 ± 0.6 kcal/mol  (loss of formaldehyde)
2. C=C(C)C(=C=O)CO.Cl; ΔE = 13.0 ± 0.6 kcal/mol; Ea = 58.6 ± 0.6 kcal/mol  (loss of hydrogen chloride)
3. O=C[C@]1(CO)C[C@@H]1CCl; ΔE = 3.4 ± 0.6 kcal/mol; Ea = 61.5 ± 2.1 kcal/mol
4. C=O.CC(C=C=O)CCl; ΔE = 18.7 ± 0.6 kcal/mol; Ea = 62.3 ± 0.6 kcal/mol  (loss of formaldehyde)
5. C[C@H](CCl)[C@H]1COC1=O; ΔE = -18.1 ± 0.6 kcal/mol; Ea = 65.2 ± 0.6 kcal/mol
6. C=CCCl.OC#CCO; ΔE = 57.8 ± 0.6 kcal/mol; Ea = 71.6 ± 0.6 kcal/mol
7. CC(CCl)C1=C(O)OC1; ΔE = 13.7 ± 0.6 kcal/mol; Ea = 72.0 ± 0.7 kcal/mol
8. C/C=C\Cl.OC#CCO; ΔE = 55.5 ± 0.6 kcal/mol; Ea = 73.4 ± 0.6 kcal/mol
9. CC(=O)/C(=C/CCl)CO; ΔE = -7.6 ± 0.6 kcal/mol; Ea = 82.7 ± 0.7 kcal/mol  ([1,3] shift of a group)

Start: CC1C/C1=C\C#CF
1. C/C=C1\C=C=C(F)C1; ΔE = -8.9 ± 0.6 kcal/mol; Ea = 50.5 ± 0.6 kcal/mol  ([1,5] shift of a group)

Start: C/C=C\C(C)=N/CO
1. CC/C=C(C)\N=C\O; ΔE = -11.8 ± 0.6 kcal/mol; Ea = 30.5 ± 0.6 kcal/mol  ([1,5] hydrogen shift)
2. C/C=C\C(C)=N.C=O; ΔE = 16.4 ± 0.6 kcal/mol; Ea = 44.2 ± 0.6 kcal/mol  (loss of formaldehyde)
3. C=C/C=C(/C)NCO; ΔE = -0.3 ± 0.6 kcal/mol; Ea = 44.5 ± 0.6 kcal/mol  ([1,5] hydrogen shift)
4. C=N/C(C)=C\C(C)O; ΔE = 1.0 ± 0.6 kcal/mol; Ea = 47.5 ± 0.6 kcal/mol  ([1,5] shift of a group)
5. C=NC(C)=C=CC.O; ΔE = 28.5 ± 0.6 kcal/mol; Ea = 67.0 ± 0.6 kcal/mol  (loss of water)

Start: CC1(Br)C=CSN1
1. Br.Cc1ccsn1; ΔE = -9.6 ± 0.6 kcal/mol; Ea = 2.5 ± 0.6 kcal/mol  (loss of hydrogen bromide)
2. CC(=N)C(Br)C=S; ΔE = 6.7 ± 0.6 kcal/mol; Ea = 37.5 ± 0.6 kcal/mol
3. C[C@]1(Br)N[C@H]1C=S; ΔE = 21.3 ± 0.6 kcal/mol; Ea = 61.6 ± 2.1 kcal/mol  ([1,3] shift of a group)

Start: C/C(C=O)=C\N=O
1. C=C(C=O)/C=[NH+]/[O-]; ΔE = -1.3 ± 2.1 kcal/mol; Ea = 37.6 ± 2.1 kcal/mol  ([1,4] hydrogen shift)
2. CC1(C=O)C=NO1; ΔE = 1.0 ± 2.1 kcal/mol; Ea = 40.3 ± 2.1 kcal/mol  (ring closure (ring of 4))
3. O=CC1C=NOC1; ΔE = -16.9 ± 2.1 kcal/mol; Ea = 59.8 ± 2.1 kcal/mol
4. CC(=C=NO)C=O; ΔE = 0.0 ± 2.1 kcal/mol; Ea = 62.0 ± 2.1 kcal/mol  ([1,3] hydrogen shift)